Loss of carbon monoxide, calculated (gas phase, no zero-point energy; products apart; closed-shell steps only)

barrier, reaction energy in kcal/mol
O=C(O)BC1C=NNC1 | OBC1C=NNC1.[C-]#[O+] | 8.8 ± 0.6 | -23.1 ± 0.6
COC(=O)B(C#CF)CF | COB(C#CF)CF.[C-]#[O+] | 12.8 ± 0.7 | -20.4 ± 0.7
COC(=O)c1ccccn1 | COc1ccccn1.[C-]#[O+] | 87.4 ± 0.8 | 14.4 ± 0.7
NC(=O)c1cccnc1C=O | NC(=O)c1cccnc1.[C-]#[O+] | 88.0 ± 0.8 | 1.8 ± 0.8
O=Cc1cccnc1 | [C-]#[O+].c1ccncc1 | 91.0 ± 0.6 | 2.9 ± 0.6
O=C(O)c1ccccn1 | Oc1ccccn1.[C-]#[O+] | 94.5 ± 0.7 | 16.5 ± 0.6
O=C1OCO1 | O=CO.[C-]#[O+] | 98.6 ± 2.0 | -8.8 ± 0.2
COC(=O)C(C)C | COC(C)C.[C-]#[O+] | 104.7 ± 0.3 | 25.0 ± 0.3
O=Cc1cccnc1 | C1=CCC=NC=1.[C-]#[O+] | 117.7 ± 0.7 | 79.7 ± 0.6
CC(=O)Oc1cccnc1C=O | CC(=O)OC1=C=NCC=C1.[C-]#[O+] | 118.2 ± 0.9 | 80.4 ± 0.9